Isomers by computed energy, kJ/mol (electronic energies, gas phase; best shapes found; from a machine-learned potential, ±3 kJ/mol)

C=C1SC(C)(C)CCC1C < CC(=S)C(C)CC=C(C)C < C=C(S)C(C)CC=C(C)C < C=C(C)CCC(C)C(=C)S
0, 65, 88, 93

C=NC(C)(O)/C(C)=C\N < C=C(/C(C)=C\N)N(C)O < C/C(C=N)=C(/C)N(C)O < CNO/C(C)=C(/C)C=N < C/C(=C/N)C1(C)ON1C
0, 135, 146, 152, 162

C/C=C(/CS)O/C=[O+]/C < C/C=C(\C=[SH+])OCOC < C=C/C(CS)=[O+]\COC < C=CC1([OH+]COC)CS1 < C=C=C(CS)OC[OH+]C < COC[O+]1[C@H](C)[C@@]12CS2
0, 34, 42, 125, 135, 153

C=C(O)/N=N\C(C)=O < CC(=O)NN1CC1=O < C/C(O)=N\N1CC1=O
0, 7, 23